Isomers, calculated energies in kJ/mol (gas phase, electronic energies; best shapes found; ±2 kJ/mol)

C=CCC(=O)C(=O)C=C=O  0
CC1CC(=O)C(=C=C=O)O1  42
C=CCC(=O)C(O)=C=C=O  84
CC(=O)CC(=O)C#CC=O  101
C=C(C)OC(=C=C=O)C=O  140
C=COC(=C=C=O)C(=C)O  153

COCC(C)OB(C)C  0
C[BH-](C)[O+](C)CC(C)=O  180
C=[B-](C)[O+](C)CCCO  263
C[BH-](C)[O+](C)CC1CO1  293

C=C1[C@]2(Cl)CB[C@@]1(C)C=C2O  0
C=C[C@]1(C)[C@@H]2BC=C(Cl)[C@@]21O  65
C=C=C(C)C1BCC(Cl)=C1O  82
C=C/C(C)=C/BCC(Cl)=C=O  100

C=CC(=C=O)C1=NCCC1  0
O=C1CC=C1C1=NCCC1  11
C=CC(=C=O)/C(=C/C)N=C  94

CC(C)(C=O)CCN  0
CO[C@H]1NCC[C@H]1C  26
CO/C=C(/C)CCN  87
COCC1(C)CCN1  121

NCC(O)N/N=C/O  0
NC/C(O)=N\NCO  6
NCC(O)/N=N/CO  32